Computed activation energies (electronic energies, gas phase; closed-shell steps only)

Reactant: C[N+](C)(/C=C/CF)[B-](F)(F)F
Product: CN(C)B(F)F.F/C=C/CF
Barrier: 76 ± 1 kcal/mol

Reactant: C[N+](C)(/C=C/CF)[B-](F)(F)F
Product: C[N+]1(C)/C(=C/CF)[B-]1(F)F.F
Barrier: 84 ± 1 kcal/mol

Reactant: C=C(O)C1=COCC1(C)CC
Product: CC[C@@]1(C)CO[C@@H]2CC(O)=C21
Barrier: 44 ± 1 kcal/mol

Reactant: C=C(O)C1=COCC1(C)CC
Product: C/C(O)=C1\[C@@H]2CC[C@@]1(C)CO2
Barrier: 74 ± 2 kcal/mol